Calculated reaction path (gas phase, no zero-point energy; ±3 kJ/mol)

CC[C@@](C)(O)[C@@H](C)C(=N)P → C/C=C(\N)P.CCC(C)=O

Start (Å)
C -1.459 -0.310 -2.009
C -0.186 0.490 -1.757
C 0.785 -0.097 -0.723
C 1.323 -1.437 -1.199
O 1.917 0.756 -0.627
C 0.107 -0.256 0.662
C 1.056 -0.805 1.731
C -0.472 1.044 1.184
N 0.202 2.125 1.086
P -2.180 0.927 1.866
H -2.099 -0.350 -1.128
H -2.040 0.148 -2.807
H -1.238 -1.334 -2.311
H -0.446 1.504 -1.450
H 0.380 0.586 -2.686
H 1.693 -1.333 -2.220
H 0.556 -2.209 -1.182
H 2.155 -1.751 -0.573
H 1.621 1.552 -0.162
H -0.717 -0.964 0.540
H 1.333 -1.834 1.513
H 1.957 -0.198 1.771
H 0.580 -0.787 2.712
H -0.278 2.922 1.500
H -2.045 1.932 2.849
H -1.923 -0.142 2.750

Saddle point (Å), 141 kJ/mol above the start
C -1.500 -0.475 -1.930
C -0.374 0.515 -1.672
C 0.801 0.039 -0.814
C 1.345 -1.319 -1.241
O 1.697 0.945 -0.587
C 0.079 -0.433 0.922
C 1.305 -0.937 1.663
C -0.409 0.841 1.292
N 0.488 1.810 1.415
P -2.207 1.166 1.304
H -1.990 -0.789 -1.008
H -2.263 -0.024 -2.563
H -1.136 -1.367 -2.437
H -0.761 1.442 -1.242
H 0.082 0.804 -2.624
H 1.602 -1.245 -2.300
H 0.629 -2.130 -1.117
H 2.255 -1.541 -0.693
H 1.283 1.633 0.692
H -0.696 -1.182 0.782
H 1.489 -1.982 1.427
H 2.187 -0.360 1.392
H 1.158 -0.856 2.741
H 0.136 2.753 1.487
H -2.136 2.422 1.947
H -2.481 0.453 2.489

Product (Å), 29 kJ/mol from the start
C -1.174 0.080 -2.139
C -0.042 1.040 -1.790
C 1.203 0.397 -1.219
C 1.581 -0.973 -1.715
O 1.891 0.984 -0.409
C -0.294 -1.028 1.579
C 1.123 -1.408 1.889
C -0.753 0.235 1.679
N 0.059 1.298 2.075
P -2.527 0.518 1.394
H -1.481 -0.495 -1.267
H -2.038 0.636 -2.498
H -0.882 -0.618 -2.921
H -0.366 1.798 -1.079
H 0.281 1.570 -2.692
H 1.555 -1.009 -2.804
H 0.855 -1.701 -1.351
H 2.571 -1.233 -1.353
H 1.016 1.224 1.756
H -1.003 -1.800 1.314
H 1.275 -2.480 1.787
H 1.835 -0.902 1.232
H 1.381 -1.125 2.912
H -0.317 2.203 1.847
H -2.400 1.657 0.557
H -2.766 1.311 2.542

Changing bonds at start, saddle and product (Å; atoms numbered as listed): C3–C6 1.55, 1.94, 3.48; O5–H19 0.97, 1.51, 2.35; N9–H19 1.97, 1.09, 1.01


C=C1CNC(=C)C1=O → C=C1CN=C(C)C1=O ([1,3] hydrogen shift)

Start (Å)
C 1.019 1.607 1.576
C 0.372 0.842 0.700
C -0.729 1.216 -0.253
N -0.802 0.063 -1.154
C -0.196 -1.068 -0.614
C -0.298 -2.348 -0.990
C 0.666 -0.608 0.513
O 1.440 -1.280 1.156
H 0.805 2.659 1.695
H 1.787 1.161 2.194
H -1.666 1.368 0.290
H -0.502 2.125 -0.809
H -1.663 -0.071 -1.654
H 0.294 -3.079 -0.463
H -0.938 -2.668 -1.798

Saddle point (Å), 279 kJ/mol above the start
C 0.888 1.671 1.711
C 0.378 0.884 0.766
C -0.624 1.223 -0.312
N -0.566 0.029 -1.184
C -0.026 -1.008 -0.572
C -0.523 -2.197 -1.180
C 0.783 -0.548 0.595
O 1.574 -1.177 1.257
H 0.598 2.706 1.818
H 1.624 1.266 2.393
H -1.632 1.346 0.086
H -0.362 2.113 -0.878
H -1.058 -0.914 -1.936
H 0.088 -3.084 -1.272
H -1.555 -2.389 -0.907

Product (Å), -37 kJ/mol from the start
C 0.791 1.629 1.827
C 0.264 0.962 0.801
C -0.590 1.436 -0.338
N -0.869 0.256 -1.175
C -0.310 -0.783 -0.677
C -0.393 -2.145 -1.262
C 0.451 -0.496 0.585
O 1.069 -1.291 1.257
H 0.644 2.691 1.961
H 1.388 1.096 2.556
H -1.541 1.855 -0.007
H -0.099 2.188 -0.954
H -0.979 -2.125 -2.175
H 0.609 -2.522 -1.470
H -0.846 -2.830 -0.545

Bond lengths, start to saddle to product (Å; atoms in order): N4–H13 1.00, 1.30, 2.58; C6–H13 2.74, 1.58, 1.09